Loss of acetaldehyde, calculated (gas phase, electronic energies; products apart; closed-shell steps only; from a machine-learned potential)

reaction energy in kcal/mol
- CSC(=N)CC=O → CC=O.CSC#N: 11.5 ± 0.5
- CCOC(C)(C)CS → CC(C)CS.CC=O: 6.9 ± 0.6
- C=COCC(C)OC → C=C(C)OC.CC=O: -0.4 ± 0.3
- C[C@@H](O)[C@H](F)CBr → CC=O.FCCBr: 17.1 ± 0.5
- C=C/C(=C/CNN)C(C)O → C=C/C=C/CNN.CC=O: 12.8 ± 0.7
- C=C(CC(C)C)C(C)O → C=CCC(C)C.CC=O: 15.1 ± 0.4
- C=C(CC)OC(C)O → C=C(O)CC.CC=O: 12.4 ± 0.3
- N=C(CC=O)C(F)F → CC=O.N#CC(F)F: 15.4 ± 0.6
- C=C(CC)OC(C)O → CC=O.CCC(C)=O: 0.7 ± 0.3
- CC[C@@H]1CN1O[C@H](C)Br → C=NC(Br)CC.CC=O: -30.2 ± 0.6